Easiest reactions found, calculated (electronic energies, gas phase; products apart; closed-shell steps only; machine-learned potential)

Reactions of CC(C)(C)CCON
→ CC(C)(C)CC=O.N: activation energy 68 ± 2 kcal/mol   ΔE -34 ± 1 kcal/mol